Calculated reactions, lowest barriers found (electronic energies, gas phase; reactants and products apart; closed-shell steps only)

# C=C(CCCC)C(C)C

| product | barrier (kcal/mol) | reaction energy (kcal/mol) |
|---|---|---|
| C=C(C)C(C)C.C=CC | 59 ± 1 | 22 ± 1 |
| CC[C@@H]1C[C@H](C(C)C)C1 | 80 ± 2 | 1 ± 1 |

---

# C=C1NC/C1=C(\O)S

| product | barrier (kcal/mol) | reaction energy (kcal/mol) |
|---|---|---|
| CC1=C(C(O)=S)CN1 | 14 ± 1 | -20 ± 1 |
| C=C1NCC1=C=S.O | 43 ± 1 | 17 ± 1 |
| C=C1NCC1=C=O.S | 50 ± 1 | 17 ± 1 |

---

# N#CSC1C=C1Cl

| product | barrier (kcal/mol) | reaction energy (kcal/mol) |
|---|---|---|
| S=C=NC1C=C1Cl | 22 ± 1 | -5 ± 1 |
| ClC1=C=C1.N=C=S | 39 ± 1 | 39 ± 1 |

---

# CC(N)(N)N=S.CN1CCC1=S

| product | barrier (kcal/mol) | reaction energy (kcal/mol) |
|---|---|---|
| CN1CC[N+]([S-])(C(C)(N)N)C1=S | 58 ± 2 | -38 ± 1 |

---

# C/C=N/N=C=C=NCC

| product | barrier (kcal/mol) | reaction energy (kcal/mol) |
|---|---|---|
| CC#N.CC/N=C\C#N | 17 ± 1 | -57 ± 1 |
| C/C=N/N=C/C#N.C=C | 28 ± 1 | -21 ± 1 |
| C=CNN=C=C=NCC | 68 ± 1 | 3 ± 1 |

---

# CC(C)(F)SNCCO

| product | barrier (kcal/mol) | reaction energy (kcal/mol) |
|---|---|---|
| C=C(C)SNCCO.F | 56 ± 1 | 15 ± 1 |
| C=CO.CC(C)(F)SN | 82 ± 1 | 15 ± 1 |
| C=O.CNSC(C)(C)F | 83 ± 1 | 21 ± 1 |